Calculated reactions, lowest barriers found (electronic energies, gas phase; products apart)

From CC1(CCO)CNC=N1
1. C[C@@]12CCO[C@@H](NC1)N2; barrier 200 ± 3 kJ/mol, ΔE 6 ± 3 kJ/mol
2. CC1(CN)CCOC=N1; barrier 243 ± 3 kJ/mol, ΔE 10 ± 3 kJ/mol
3. C=CO.CC1=NCNC1; barrier 272 ± 3 kJ/mol, ΔE 127 ± 3 kJ/mol
4. C[C@@]12CN[C@@H](N1)[C@H](O)C2; barrier 341 ± 3 kJ/mol, ΔE 3 ± 3 kJ/mol
5. CC1=NC=NC1.CCO; barrier 346 ± 3 kJ/mol, ΔE 78 ± 3 kJ/mol
6. C=O.CC1(C)CNC=N1; barrier 405 ± 3 kJ/mol, ΔE 89 ± 3 kJ/mol
7. C/N=C\N=C(/C)CCO; barrier 430 ± 3 kJ/mol, ΔE 91 ± 3 kJ/mol
8. C/N=C\N=C(\C)CCO; barrier 459 ± 3 kJ/mol, ΔE 93 ± 3 kJ/mol

From C=NCC1(C)C=C(CC)C1
1. C=NC/C(C)=C\C(=C)CC; barrier 159 ± 3 kJ/mol, ΔE -22 ± 3 kJ/mol
2. CC[C@@H]1C[C@@]2(C)C=NC[C@@H]12; barrier 337 ± 9 kJ/mol, ΔE -109 ± 3 kJ/mol